Calculated reactions, lowest barriers found (electronic energies, gas phase; relative to separate molecules; machine-learned potential, ±0.6 kcal/mol)

From C=COC.CS(=O)CS
* [CH2-][S+](CS)OC(C)OC, Ea = 51.2 kcal/mol, reaction energy 7.0 kcal/mol  (addition)
* COC(C)O[S+](C)[CH-]S, Ea = 61.3 kcal/mol, reaction energy 3.2 kcal/mol  (addition)